Lowest calculated barriers found (gas phase, electronic energies; products apart; from a machine-learned potential, ±0.6 kcal/mol)

C=NCOC(C)(C)N
* C=NCN.CC(C)=O, barrier 38 kcal/mol   ΔE +6 kcal/mol  (loss of acetone)
* C=NCO.CC(C)=N, barrier 47 kcal/mol   ΔE +14 kcal/mol
* CC1(C)NCNCO1, barrier 49 kcal/mol   ΔE -15 kcal/mol
* C=C(C)N.C=NCO, barrier 51 kcal/mol   ΔE +17 kcal/mol
* C=NCOC(=C)C.N, barrier 75 kcal/mol   ΔE +16 kcal/mol  (loss of ammonia)
* C=NCC.CC(N)=O, barrier 78 kcal/mol   ΔE -10 kcal/mol


CC1(F)NCCN1CCl
* CC1=NCCN1CCl.F, barrier 26 kcal/mol   ΔE +6 kcal/mol  (loss of hydrogen fluoride)
* CC1(F)N2CCN1C2.Cl, barrier 69 kcal/mol   ΔE +46 kcal/mol  (loss of hydrogen chloride)
* CC1(F)[NH2+]C[CH-]N1CCl, barrier 83 kcal/mol   ΔE +79 kcal/mol  (hydrogen shift)